Lowest calculated barriers found (gas phase, no zero-point energy; products apart)

reaction, barrier, reaction energy (eV)
COC/C=C(/O)Cc1ccc(F)cc1 -> C=CC(O)Cc1ccc(F)cc1.C=O | 2.24 ± 0.04 | 0.62 ± 0.04
COC/C=C(/O)Cc1ccc(F)cc1 -> COC/C=C1\CC2=CC=C(F)CC2O1 | 3.62 ± 0.05 | 1.05 ± 0.04
COC/C=C(/O)Cc1ccc(F)cc1 -> C.O=C/C=C(/O)Cc1ccc(F)cc1 | 3.90 ± 0.10 | -0.29 ± 0.04
Cc1ccc(C/C(O)=C/CO)cc1 -> Cc1ccc(CC(=O)CCO)cc1 | 2.13 ± 0.02 | -0.43 ± 0.02
Cc1ccc(C/C(O)=C/CO)cc1 -> Cc1ccc(C)cc1.O=C=CCO | 4.15 ± 0.02 | 0.91 ± 0.02